Addition: 4 computed examples (gas phase, electronic energies; relative to separate molecules; closed-shell steps only; ±4 kJ/mol)

(barrier, reaction energy; kJ/mol)
C=C1NN1CC.N[C@H]1C[C@]1(F)Cl | CCN1N[C@@]1(C)N[C@H]1C[C@]1(F)Cl | 190 | -132
CC(=N)CC=S.CPNC#CN | CPNC(=C=N)C(S)CC(C)=N | 26 | -149
C#CC(F)N=C.CC1=NNC1 | C=N[C@H](F)C(=C)[C@@]1(C)CN=N1 | 135 | -176
O=C(Br)P1CN1.O=CC1=CCC1 | O=C=C1CC[C@H]1O[C@H](Br)P1CN1 | 178 | 19